Lowest calculated barriers found (gas phase, no zero-point energy; products apart; closed-shell steps only; machine-learned potential)

reaction, barrier, reaction energy (kcal/mol)
C=NC(=O)C#CC(O)NS>>C#N.O=C=C=CC(O)NS,44.0 ± 0.7,7.8 ± 0.7
C=NC(=O)C#CC(O)NS>>C=NC(=O)C#CC=O.NS,46.0 ± 0.7,15.0 ± 0.7
C=NC(=O)C#CC(O)NS>>C/N=C(/[O-])C#C/C(O)=[NH+]/S,50.7 ± 0.7,36.3 ± 0.7
C=NC(=O)C#CC(O)NS>>C#CC(=O)N=C.O=CNS,55.6 ± 0.7,5.6 ± 0.7
C=NC(=O)C#CC(O)NS>>C=NC(=O)C#C/C=N/S.O,59.2 ± 0.7,7.4 ± 0.7
C=NC(=O)C#CC(O)NS>>C=NC(=O)C#C/C=N\S.O,59.3 ± 0.7,5.9 ± 0.7
C=NC(=O)C#CC(O)NS>>C=NC(O)=C=C=C(O)NS,64.7 ± 0.7,12.1 ± 0.7
CC/C(C)=C(\O)C(C)O>>C.C=C(C)C(=O)C(C)O,65.2 ± 0.4,6.4 ± 0.4
CC/C(C)=C(\O)C(C)O>>CC[C@H](C)C(=O)[C@@H](C)O,66.7 ± 0.4,-12.4 ± 0.4
CC/C(C)=C(\O)C(C)O>>C=C/C(O)=C(\C)CC.O,70.3 ± 0.4,12.7 ± 0.4
CC/C(C)=C(\O)C(C)O>>C=C(CC)/C(O)=C\C.O,76.2 ± 0.5,15.1 ± 0.4
CC/C(C)=C(\O)C(C)O>>C.C=C(CC)/C(O)=C/O,78.0 ± 0.4,17.5 ± 0.4
CC/C(C)=C(\O)C(C)O>>C.CC/C(C)=C(\O)C=O,84.5 ± 0.4,5.1 ± 0.4
CC/C(C)=C(\O)C(C)O>>CCC(C)=C=O.CCO,105.2 ± 0.4,21.3 ± 0.4
C[C@]12N[C@H](C[C@@H](Cl)O1)C2=O>>CC(=N)OC(Cl)CC=C=O,44.9 ± 2.1,-4.8 ± 0.8
C[C@]12N[C@H](C[C@@H](Cl)O1)C2=O>>C[C@]12N[C@H](C=CO1)C2=O.Cl,45.1 ± 0.7,17.8 ± 0.7
C[C@]12N[C@H](C[C@@H](Cl)O1)C2=O>>CC(=C=O)OC(Cl)CC=N,50.0 ± 0.8,20.1 ± 0.8
C[C@]12N[C@H](C[C@@H](Cl)O1)C2=O>>C=C1O[C@H](Cl)C[C@@H](N)C1=O,71.2 ± 0.7,-11.1 ± 0.7
C=NC(CN)OCC(=C)C>>CC1CCN=C(CN)OC1,45.0 ± 0.7,-25.9 ± 0.7
C=NC(CN)OCC(=C)C>>C=C(C)C.C=NC(=O)CN,45.3 ± 0.7,-3.1 ± 0.7
C=NC(CN)OCC(=C)C>>C/N=C/CN.C=C(C)C=O,46.8 ± 0.7,3.1 ± 0.7
C=NC(CN)OCC(=C)C>>C=C(C)CO/C(CN)=[NH+]\[CH2-],65.6 ± 0.7,32.0 ± 0.7
C=NC(CN)OCC(=C)C>>C=N.C=NCOCC(=C)C,105.9 ± 0.7,27.3 ± 0.7